Easiest reactions found, calculated (electronic energies, gas phase; relative to the pair in contact; products in contact; machine-learned potential, ±4 kJ/mol)

reaction, reaction energy, barrier (kJ/mol)
CC#[O+].O=C(F)Cc1cccs1>>CC(=O)C1(CC(=O)F)C=CC=[S+]1  +18  35
CC#[O+].O=C(F)Cc1cccs1>>C=C=O.O=C(F)CC1=[S+]C=CC1  +104  120
CC#[O+].O=C(F)Cc1cccs1>>C=C=O.O=C(F)CC1C=CC=[S+]1  +104  133